Computed reactions, easiest found (gas phase, no zero-point energy; reactants and products apart; closed-shell steps only; from a machine-learned potential)

product, barrier, reaction energy (kcal/mol)

C=C[C@H](O[C@@H](C)O)C(=C)C
C=CC(O)C(=C)C.CC=O	47 ± 1	15 ± 1
C=C[C@@H]1O[C@@H](C)OC1(C)C	55 ± 1	-13 ± 1
C#C.CC(C)=COC(C)O	70 ± 1	37 ± 1
C=C1CCC[C@@H]1O[C@@H](C)O	74 ± 2	-14 ± 1
C=C[C@@H]1O[C@H](O)CC[C@@H]1C	110 ± 1	-16 ± 1

* * *

CC1=C(N=C=C(F)Br)C1
C=C1C/C1=N/C=C(/F)Br	32 ± 1	-21 ± 1
C=C=C(C)C(F)(Br)C#N	44 ± 1	-55 ± 1

* * *

C/C=C(\F)CS.CC1(S)CO1
CC[C@](F)(CS)S[C@]1(C)CO1	47 ± 1	-21 ± 1
CC[C@](F)(CS)S[C@@]1(C)CO1	49 ± 1	-20 ± 1
C[C@H](S[C@@]1(C)CO1)[C@H](F)CS	50 ± 1	-22 ± 1

* * *

C=NC1(O)CO1.O=CC(O)=C=S
O=CC(=O)C(=S)CNC1(O)CO1	16 ± 1	-28 ± 1
C=N[C@]1(O)O[C@H]1C(=S)/C(O)=C\O	40 ± 1	-31 ± 1

* * *

C=C[C@](C)(NC)[C@@H](C)C=O
C/C=C(\C)NC.C=CC=O	52 ± 1	15 ± 1
C/C=C\O.C=C=C(C)NC	54 ± 1	37 ± 1
CNC1(C)CCOC=C1C	64 ± 1	-7 ± 1
C=CC(C)(NC)/C(C)=C/O	70 ± 1	7 ± 1
C.C=C/C(=N/C)C(C)C=O	109 ± 1	13 ± 1

* * *

CC(=C=O)SS.CC(=O)C(C)=O
CC(=O)C(C)(O)SSC(C)=C=O	34 ± 1	-19 ± 1
C=C(SS)C(=O)C(C)(O)C(C)=O	38 ± 1	-16 ± 1

* * *

CC1CPNCN1C
C=NPCC(C)NC	54 ± 1	20 ± 1
CC(C=P)N(C)CN	73 ± 1	29 ± 1
C=CCPNCNC	75 ± 1	20 ± 1
[CH2-][NH+](C)C(C)CP=N	84 ± 1	76 ± 1
C=NC(C)CPNC	102 ± 1	14 ± 1

* * *

C=N/C(O)=N\C.CC(=N)OCF
C=NC(=O)N(C)C(C)(N)OCF	9 ± 1	-22 ± 1

* * *

CC1CN=C1S.CNCS
CC1CN=C1N(C)CS.S	38 ± 1	-10 ± 1

* * *

C1=NN=C2OCC=C2N1
C=Cc1[nH+]cnnc1[O-]	35 ± 1	12 ± 1
c1nnc2c(n1)CCO2	83 ± 1	-9 ± 1
C1=NC2=CCOC2N=N1	85 ± 1	25 ± 1
C1=C[C-]2[NH+]=CN=NC2O1	92 ± 1	28 ± 1
C1=NNc2occc2N1	98 ± 1	6 ± 1

* * *

C[C@H]1O[C@@H](N)N1/N=C\O
CC=O.N/C=N/N=C\O	37 ± 1	-1 ± 1
CC(/N=N/CO)OC=N	52 ± 1	6 ± 1

* * *

CC[C@H](C)[C@H](Cl)CO
CCC(C)/C=C/O.Cl	57 ± 1	16 ± 1
CC/C(C)=C/CO.Cl	57 ± 1	19 ± 1
CCC(C)CC=O.Cl	59 ± 1	8 ± 1
C=C(Cl)C(C)CC.O	73 ± 1	11 ± 1
C=O.CCC(C)CCl	98 ± 1	20 ± 1
C[C@H]1CCC[C@H]1Cl.O	101 ± 2	-4 ± 1
CC[C@H](C)C[C@@H](O)Cl	113 ± 1	-3 ± 1